Computed reactant, transition state and product (gas phase, electronic energies; ±0.03 eV)

C#CC/C=[N+](/C)COC → C=C=C/C=[N+](/C)COC ([1,3] shift of a group)

Reactant (Å):
C 0.588 1.199 0.664
N 0.265 0.018 1.039
C 1.196 -0.823 1.805
C -0.273 2.132 -0.131
C -0.041 1.860 -1.549
C 0.183 1.611 -2.705
H 1.588 1.527 0.926
H 2.096 -0.257 2.015
H 0.706 -1.118 2.728
H 1.422 -1.711 1.225
H -1.326 2.037 0.123
H 0.031 3.150 0.108
H 0.368 1.422 -3.735
C -1.060 -0.638 0.736
O -0.854 -1.906 0.280
C -0.488 -1.971 -1.103
H -1.591 -0.689 1.685
H -1.585 -0.006 0.022
H -1.254 -1.499 -1.718
H -0.414 -3.024 -1.346
H 0.473 -1.484 -1.279

Transition state (Å), 2.59 eV above it:
C 0.582 1.126 0.094
N 0.161 0.003 0.773
C 1.164 -0.720 1.551
C -0.480 2.512 0.250
C -0.323 2.000 -1.033
C 0.494 1.183 -1.542
H 1.546 1.531 0.377
H 1.891 -0.020 1.959
H 0.662 -1.210 2.383
H 1.679 -1.477 0.961
H -1.346 2.238 0.835
H 0.016 3.446 0.484
H 0.920 0.638 -2.359
C -1.083 -0.691 0.499
O -0.916 -1.953 -0.060
C -0.489 -1.950 -1.407
H -1.595 -0.863 1.444
H -1.707 -0.053 -0.138
H -1.140 -1.321 -2.023
H -0.551 -2.972 -1.761
H 0.549 -1.615 -1.496

Product (Å), at -0.50 eV:
C 0.009 0.732 0.626
N 0.110 -0.551 0.756
C 1.092 -1.144 1.672
C -0.798 4.067 -0.185
C -0.846 2.772 -0.198
C -0.906 1.447 -0.214
H 0.689 1.325 1.225
H 1.585 -0.355 2.231
H 0.570 -1.814 2.350
H 1.813 -1.715 1.097
H -1.400 4.634 0.513
H -0.162 4.601 -0.878
H -1.634 0.948 -0.833
C -0.730 -1.549 0.029
O 0.064 -2.505 -0.547
C 0.695 -2.075 -1.754
H -1.355 -2.031 0.777
H -1.343 -1.016 -0.695
H -0.056 -1.787 -2.491
H 1.263 -2.921 -2.121
H 1.371 -1.237 -1.569

Bond lengths, start to saddle to product (Å; atoms in order): C1–C4 1.50, 1.75, 3.53; C1–C6 3.42, 1.64, 1.43


CC(C)C(S)(S)C#N → CC(C)C(=S)C#N.S (loss of hydrogen sulfide)

Reactant (Å):
C -1.727 0.205 -0.011
C -0.310 0.168 0.548
C -0.090 -1.126 1.325
C 0.751 0.350 -0.568
S 2.413 0.238 0.196
S 0.563 1.926 -1.479
C 0.606 -0.703 -1.578
N 0.468 -1.540 -2.364
H -1.887 -0.623 -0.703
H -2.438 0.101 0.806
H -1.934 1.136 -0.533
H -0.164 1.019 1.219
H 0.875 -1.156 1.828
H -0.158 -1.988 0.662
H -0.865 -1.223 2.085
H 3.062 0.690 -0.881
H 0.876 2.683 -0.420

Transition state (Å), 1.92 eV above it:
C -1.849 0.199 0.018
C -0.411 0.190 0.529
C -0.103 -1.126 1.231
C 0.531 0.489 -0.649
S 2.322 0.650 0.200
S 0.396 2.073 -1.426
C 0.625 -0.640 -1.574
N 0.691 -1.544 -2.295
H -1.998 -0.600 -0.710
H -2.529 0.030 0.851
H -2.088 1.148 -0.454
H -0.284 1.031 1.219
H 0.911 -1.163 1.631
H -0.228 -1.965 0.547
H -0.790 -1.265 2.063
H 2.946 0.653 -0.987
H 1.895 1.996 -0.062

Product (Å), at +0.50 eV:
C -2.218 -0.098 -0.206
C -0.836 0.315 0.302
C -0.216 -0.782 1.168
C 0.062 0.636 -0.864
S 3.683 0.497 0.798
S 0.650 2.104 -1.223
C 0.407 -0.482 -1.708
N 0.684 -1.398 -2.361
H -2.151 -0.992 -0.827
H -2.861 -0.325 0.642
H -2.680 0.696 -0.789
H -0.920 1.237 0.877
H 0.780 -0.502 1.508
H -0.140 -1.716 0.611
H -0.847 -0.955 2.038
H 3.403 0.175 -0.469
H 3.238 1.746 0.633

Bond lengths, start to saddle to product (Å; atoms in order): C4–S5 1.83, 1.99, 3.99; S6–H17 1.34, 2.03, 3.20; S5–H17 2.95, 1.44, 1.34


O=C(/C=C\C(O)C1CC1)B(O)O → C=CC(=O)B(O)O.O=CC1CC1

Reactant (Å):
C -0.231 0.955 0.277
O 0.395 1.542 -0.850
C -0.837 -0.384 -0.080
C -0.156 -1.507 -0.361
C 1.317 -1.619 -0.356
O 2.049 -0.635 -0.440
C -1.292 1.895 0.787
C -2.106 2.696 -0.188
C -1.097 3.376 0.699
B 1.982 -3.080 -0.254
O 1.146 -4.145 -0.391
O 3.317 -3.132 -0.047
H 0.516 0.798 1.065
H 1.176 0.994 -1.003
H -1.921 -0.429 -0.106
H -0.699 -2.419 -0.571
H -1.811 1.524 1.661
H -3.153 2.843 0.027
H -1.848 2.603 -1.231
H -1.462 3.983 1.514
H -0.190 3.716 0.226
H 1.558 -5.009 -0.344
H 3.697 -4.010 0.007

Transition state (Å), 3.01 eV above it:
C 0.149 1.532 0.611
O 0.830 1.702 -0.392
C -1.154 -0.711 -0.100
C -0.499 -1.908 -0.378
C 0.891 -1.929 -0.536
O 1.641 -0.872 -0.635
C -0.998 2.381 0.970
C -1.769 3.034 -0.143
C -0.858 3.868 0.687
B 1.709 -3.300 -0.560
O 0.982 -4.436 -0.711
O 3.049 -3.217 -0.392
H 0.451 0.798 1.368
H 1.145 -0.011 -0.614
H -2.234 -0.895 -0.014
H -0.968 -2.889 -0.424
H -1.534 2.084 1.860
H -2.834 3.133 0.002
H -1.442 2.779 -1.138
H -1.285 4.541 1.413
H 0.077 4.171 0.243
H 1.480 -5.253 -0.694
H 3.521 -4.050 -0.378

Product (Å), at +0.42 eV:
C 1.998 1.016 -0.164
O 2.666 1.065 -1.181
C -3.063 -0.825 0.937
C -2.181 -1.760 0.568
C -0.718 -1.560 0.747
O -0.280 -0.634 1.418
C 0.937 1.991 0.159
C 0.125 2.531 -1.002
C 1.127 3.406 -0.347
B 0.297 -2.596 0.048
O -0.243 -3.755 -0.419
O 1.597 -2.235 -0.013
H 2.154 0.214 0.571
H -2.719 0.095 1.388
H -4.123 -0.966 0.786
H -2.499 -2.680 0.097
H 0.432 1.843 1.100
H -0.922 2.712 -0.813
H 0.375 2.131 -1.973
H 0.782 4.203 0.293
H 2.047 3.580 -0.884
H 0.370 -4.374 -0.818
H 2.189 -2.849 -0.452

Bond lengths, start to saddle to product (Å; atoms in order): C1–C3 1.51, 2.69, 5.50; O2–H14 0.97, 1.76, 6.04; C3–H14 2.61, 2.46, 1.08